Computed reactions and their energies (electronic energies, gas phase; relative to separate molecules; machine-learned potential, ±3 kJ/mol)

C[N:1]1C(=[S:3])[S:2]1.O[C:5](C=S)=[CH2:4]>>C[N:1]1C(=[S:2])[S:3][C:5](O)(C=S)[CH2:4]1
broken N1–S2; formed N1–C4, S3–C5
ΔE = -246 kJ/mol

C[N:1]1C(=[S:3])[S:2]1.O[C:5](C=S)=[CH2:4]>>C[N:1]1C(=[S:2])[S:3][CH2:4][C:5]1(O)C=S
broken N1–S2; formed N1–C5, S3–C4
ΔE = -260 kJ/mol

C=C(C=S)[OH:3].CN1S[C:1]1=[S:2]>>C=C(C=S)[O:3][C:1]1([SH:2])SN1C
broken O3–H4; formed C1–O3, S2–H4
ΔE = -18 kJ/mol

SCC[C:2]#[N:1].SN[CH2:4]C(Cl)=[O:3]>>SCC[C:2](=[NH:1])[O:3]/C(Cl)=[CH:4]\NS
broken C4–H5; formed N1–H5, C2–O3
ΔE = 41 kJ/mol

O=C(Cl)CN[SH:3].SCC[C:2]#[N:1]>>O=C(Cl)CN[S:3][C:2](CCS)=[NH:1]
broken S3–H4; formed N1–H4, C2–S3
ΔE = -51 kJ/mol

O=C(Cl)C[NH:3]S.SCC[C:2]#[N:1]>>O=C(Cl)C[N:3](S)[C:2](CCS)=[NH:1]
broken N3–H4; formed N1–H4, C2–N3
ΔE = -46 kJ/mol

Cl[C:4](CN[SH:5])=[O:3].SCC[C:2]#[N:1]>>SCC[C:2]1=[N:1][S:5]NC[C:4]1(Cl)[OH:3]
broken S5–H6; formed N1–S5, C2–C4, O3–H6
ΔE = -39 kJ/mol